Lowest calculated barriers found (electronic energies, gas phase; products apart; closed-shell steps only)

reactant: CC1(C)COCC1Cl
product: CC1(C)C=COC1.Cl
barrier: 56.1 ± 0.6 kcal/mol
reaction energy: 14.9 ± 0.6 kcal/mol

reactant: CC1(C)COCC1Cl
product: C[C@@H]1COC[C@@]1(C)Cl
barrier: 64.0 ± 0.6 kcal/mol
reaction energy: -1.3 ± 0.6 kcal/mol

reactant: CC1(C)COCC1Cl
product: CC(C)(Cl)C1COC1
barrier: 73.9 ± 0.6 kcal/mol
reaction energy: 17.0 ± 0.6 kcal/mol

reactant: CC1(C)COCC1Cl
product: CC(C)(C)C(Cl)C=O
barrier: 87.2 ± 2.1 kcal/mol
reaction energy: -2.1 ± 0.6 kcal/mol

reactant: CC1(C)COCC1Cl
product: C=C(Cl)C(C)(C)CO
barrier: 87.3 ± 0.6 kcal/mol
reaction energy: 8.9 ± 0.6 kcal/mol

reactant: CC1(C)COCC1Cl
product: CC(Cl)C(C)(C)C=O
barrier: 87.3 ± 2.1 kcal/mol
reaction energy: -3.8 ± 0.6 kcal/mol

reactant: CC1(C)COCC1Cl
product: CC(C)=CCOCCl
barrier: 97.0 ± 2.1 kcal/mol
reaction energy: 14.3 ± 0.6 kcal/mol

reactant: CC1(Br)CC(=NN)C1
product: Br.CC1=C/C(=N\N)C1
barrier: 52.6 ± 0.6 kcal/mol
reaction energy: 22.5 ± 0.6 kcal/mol

reactant: CC1(Br)CC(=NN)C1
product: Br.C=C1CC(=NN)C1
barrier: 55.5 ± 0.6 kcal/mol
reaction energy: 25.1 ± 0.6 kcal/mol

reactant: CC1(Br)CC(=NN)C1
product: CC(C)(Br)CC#[N+][NH-]
barrier: 67.4 ± 0.6 kcal/mol
reaction energy: 16.0 ± 0.6 kcal/mol

reactant: CCC1=C(/C(C)=C\O)CC=C1
product: CCC1=CC=CC1/C(C)=C\O
barrier: 35.1 ± 0.4 kcal/mol
reaction energy: 5.7 ± 0.4 kcal/mol

reactant: CCC1=C(/C(C)=C\O)CC=C1
product: CCC1=CC=C/C1=C(/C)CO
barrier: 70.7 ± 0.5 kcal/mol
reaction energy: 5.8 ± 0.4 kcal/mol

reactant: COC(=O)c1nccc(C2CCC2)n1
product: C=C(CC)c1ccnc(C(=O)OC)n1
barrier: 82.9 ± 2.2 kcal/mol
reaction energy: -6.0 ± 1.0 kcal/mol